Calculated start, saddle point and product (electronic energies, gas phase; ±3 kJ/mol)

CBC(=O)C#CC(C)CC → C=C.CBC(=O)C=C=CC (loss of ethylene)

Start (Å)
C -1.69 -1.14 -3.45
B -2.30 -0.77 -2.08
C -1.88 -1.57 -0.78
O -2.50 -2.60 -0.53
C -0.79 -1.08 0.04
C 0.15 -0.57 0.61
C 1.26 0.01 1.37
C 1.28 -0.55 2.79
C 1.19 1.54 1.37
C 1.28 2.15 -0.02
H -2.36 -1.92 -3.85
H -0.70 -1.58 -3.40
H -1.71 -0.33 -4.18
H -3.17 0.04 -1.97
H 2.18 -0.29 0.86
H 2.14 -0.16 3.33
H 0.38 -0.25 3.32
H 1.33 -1.63 2.79
H 2.00 1.91 1.99
H 0.25 1.84 1.85
H 1.23 3.24 0.03
H 0.46 1.81 -0.65
H 2.21 1.88 -0.51

Saddle point (Å), 258 kJ/mol above the start
C -1.69 -0.92 -3.91
B -1.46 -0.29 -2.51
C -0.96 -1.20 -1.30
O -1.37 -2.35 -1.24
C -0.11 -0.63 -0.24
C 0.46 -0.98 0.85
C 1.21 -0.47 1.87
C 0.63 -0.43 3.27
C 1.38 1.49 1.37
C 0.81 1.87 0.15
H -2.73 -1.28 -3.84
H -1.08 -1.79 -4.12
H -1.66 -0.21 -4.73
H -1.79 0.83 -2.27
H 2.26 -0.75 1.85
H 1.20 0.24 3.91
H -0.40 -0.08 3.24
H 0.64 -1.42 3.72
H 2.46 1.47 1.44
H 0.88 1.83 2.27
H -0.11 2.44 0.15
H 0.17 0.59 -0.30
H 1.45 2.02 -0.71

Product (Å), 102 kJ/mol from the start
C -1.74 -1.40 -3.62
B -2.17 -0.83 -2.23
C -1.32 -1.09 -0.95
O -1.74 -2.15 -0.47
C -0.22 -0.31 -0.35
C 0.45 -0.74 0.70
C 1.08 -1.21 1.74
C 0.68 -0.92 3.16
C 1.74 2.40 1.07
C 1.45 3.30 0.14
H -2.56 -1.88 -4.14
H -0.88 -2.06 -3.58
H -1.46 -0.53 -4.24
H -3.21 -0.26 -2.09
H 1.95 -1.83 1.57
H 1.47 -0.37 3.67
H -0.24 -0.34 3.20
H 0.52 -1.85 3.70
H 2.68 1.86 1.07
H 1.04 2.16 1.87
H 0.51 3.84 0.15
H 0.05 0.64 -0.80
H 2.14 3.54 -0.65

Bond lengths, start to saddle to product (Å; atoms in order): C7–C9 1.53, 2.03, 3.73; C10–H22 1.09, 1.50, 3.15; C5–H22 3.22, 1.25, 1.08


CC1=C(C(C)S)CCCC1 → C=C1CCCC/C1=C\C.S (loss of hydrogen sulfide)

Start (Å)
C -1.81 -1.40 -0.81
C -0.46 -0.75 -0.66
C -0.08 -0.01 0.40
C -1.00 0.21 1.58
C -1.65 1.59 1.55
S -0.18 -0.11 3.18
C 1.26 0.67 0.45
C 1.94 0.76 -0.90
C 1.90 -0.60 -1.58
C 0.46 -1.00 -1.84
H -2.14 -1.32 -1.85
H -2.58 -0.96 -0.19
H -1.75 -2.47 -0.59
H -1.78 -0.55 1.58
H -2.23 1.71 0.64
H -2.30 1.72 2.41
H -0.90 2.38 1.58
H 0.57 0.99 3.21
H 1.91 0.14 1.15
H 1.13 1.68 0.87
H 1.41 1.49 -1.53
H 2.97 1.12 -0.79
H 2.37 -1.33 -0.93
H 2.46 -0.59 -2.52
H 0.39 -2.05 -2.11
H 0.06 -0.45 -2.70

Saddle point (Å), 204 kJ/mol above the start
C -1.59 -1.56 -0.57
C -0.56 -0.62 -0.82
C -0.36 0.46 0.07
C -1.22 0.62 1.13
C -1.00 1.56 2.26
S -1.06 -2.02 2.37
C 0.90 1.30 0.00
C 1.65 1.14 -1.31
C 1.83 -0.33 -1.63
C 0.47 -0.97 -1.86
H -1.64 -2.41 -1.24
H -2.57 -1.19 -0.29
H -1.25 -1.95 0.60
H -2.18 0.13 1.11
H -1.44 2.53 2.04
H -1.48 1.17 3.16
H 0.06 1.71 2.47
H 0.08 -1.32 2.51
H 1.57 1.00 0.82
H 0.65 2.35 0.17
H 1.09 1.62 -2.12
H 2.62 1.65 -1.25
H 2.33 -0.82 -0.79
H 2.46 -0.48 -2.51
H 0.54 -2.06 -1.92
H 0.08 -0.64 -2.82

Product (Å), 70 kJ/mol from the start
C -1.48 -1.83 -0.51
C -0.60 -0.86 -0.82
C -0.40 0.33 0.04
C -1.45 0.98 0.56
C -1.43 2.15 1.49
S -0.00 -1.52 3.31
C 1.05 0.71 0.26
C 1.84 0.71 -1.05
C 1.71 -0.63 -1.76
C 0.25 -0.93 -2.06
H -1.62 -2.68 -1.16
H -2.07 -1.78 0.39
H -0.39 -1.53 2.03
H -2.44 0.61 0.28
H -2.00 2.98 1.07
H -1.91 1.89 2.43
H -0.43 2.50 1.71
H -0.02 -0.18 3.35
H 1.50 -0.03 0.94
H 1.12 1.68 0.75
H 1.46 1.50 -1.70
H 2.88 0.94 -0.84
H 2.12 -1.42 -1.12
H 2.29 -0.63 -2.68
H 0.13 -1.90 -2.54
H -0.12 -0.18 -2.77

Changing bonds at start, saddle and product (Å; atoms numbered as listed): C1–H13 1.09, 1.27, 2.78; C4–S6 1.83, 2.92, 3.99; S6–H13 4.71, 1.79, 1.34